Computed reactant, transition state and product (gas phase, no zero-point energy; ±0.6 kcal/mol)

C=CS[C@@H](C)[C@H](N)O → C=CSC(C)C=O.N (loss of ammonia)

Start (Å)
C -1.455 2.908 -0.463
C -0.620 1.918 -0.791
S 0.584 1.276 0.308
C 0.716 -0.439 -0.282
C 2.166 -0.891 -0.200
C -0.205 -1.387 0.492
N -1.597 -1.015 0.560
O 0.305 -1.484 1.801
H -1.481 3.320 0.535
H -2.115 3.333 -1.206
H -0.608 1.511 -1.796
H 0.386 -0.433 -1.323
H 2.248 -1.936 -0.499
H 2.532 -0.805 0.821
H 2.795 -0.288 -0.852
H -0.155 -2.363 -0.008
H -1.686 -0.022 0.745
H -2.080 -1.223 -0.303
H -0.429 -1.780 2.344

Saddle point (Å), 40 kcal/mol above the start
C -1.502 2.788 -0.288
C -0.590 1.902 -0.700
S 0.664 1.258 0.341
C 0.806 -0.426 -0.338
C 2.254 -0.879 -0.253
C -0.055 -1.440 0.427
N -1.490 -0.926 0.683
O 0.273 -1.646 1.717
H -1.551 3.108 0.744
H -2.192 3.231 -0.991
H -0.553 1.591 -1.739
H 0.484 -0.371 -1.380
H 2.345 -1.897 -0.633
H 2.572 -0.885 0.787
H 2.901 -0.225 -0.833
H -0.141 -2.347 -0.198
H -1.656 0.048 0.444
H -2.230 -1.526 0.343
H -1.037 -1.155 1.754

Product (Å), +9 kcal/mol from the start
C -1.073 2.668 0.707
C -0.407 1.827 -0.087
S 1.232 1.305 0.234
C 1.145 -0.384 -0.385
C 2.562 -0.924 -0.572
C 0.385 -1.336 0.517
N -2.449 -0.926 -0.214
O -0.004 -1.096 1.630
H -0.659 3.008 1.645
H -2.044 3.042 0.413
H -0.835 1.475 -1.018
H 0.628 -0.383 -1.348
H 2.533 -1.967 -0.885
H 3.117 -0.867 0.365
H 3.094 -0.349 -1.326
H 0.239 -2.334 0.065
H -2.305 -0.045 0.266
H -3.367 -0.888 -0.635
H -2.490 -1.627 0.515

Bond lengths, start to saddle to product (Å; atoms in order): C6-N7 1.44, 1.54, 2.96; O8-H19 0.96, 1.40, 2.78; N7-H19 2.26, 1.18, 1.01


CON/C=C/CS → C=O.N=CCCS (loss of formaldehyde)

Start (Å)
C 2.711 0.060 -0.265
O 2.070 0.431 0.942
N 1.021 -0.523 1.182
C -0.213 0.113 0.851
C -1.168 -0.550 0.199
C -2.476 0.068 -0.150
S -2.736 0.143 -1.951
H 3.162 -0.928 -0.175
H 2.006 0.062 -1.098
H 3.481 0.808 -0.436
H 1.075 -0.655 2.186
H -0.329 1.153 1.141
H -0.985 -1.570 -0.113
H -2.565 1.066 0.275
H -3.309 -0.530 0.215
H -1.620 0.829 -2.222

Saddle point (Å), 28 kcal/mol above the start
C 1.893 0.153 -0.325
O 2.204 0.090 0.954
N 0.719 -0.852 1.925
C -0.296 -0.154 1.450
C -0.752 -0.523 0.190
C -1.804 0.237 -0.550
S -1.731 0.023 -2.349
H 2.345 -0.615 -0.962
H 0.717 -0.042 -0.435
H 1.955 1.163 -0.747
H 1.084 -0.442 2.779
H -0.605 0.799 1.879
H -0.531 -1.531 -0.140
H -1.782 1.295 -0.294
H -2.790 -0.145 -0.280
H -0.500 0.522 -2.512

Product (Å), -29 kcal/mol from the start
C 3.216 0.744 -0.694
O 2.227 1.142 -0.130
N -0.047 -1.611 1.985
C -0.140 -0.531 1.319
C -0.701 -0.530 -0.068
C -2.055 0.169 -0.104
S -2.799 0.211 -1.756
H 3.948 0.098 -0.188
H -0.012 -0.000 -0.729
H 3.428 1.011 -1.740
H 0.337 -1.425 2.910
H 0.165 0.440 1.718
H -0.801 -1.557 -0.413
H -1.987 1.185 0.282
H -2.774 -0.369 0.512
H -1.877 1.000 -2.319

Bond lengths, start to saddle to product (Å; atoms in order): C1-H9 1.09, 1.20, 3.31; O2-N3 1.44, 2.01, 4.15; C5-H9 3.48, 1.67, 1.09


C=CCC(C)(CN)SNO → C[C@@H]1C[C@](C)(SNO)CN1

Start (Å)
C 2.147 1.237 -2.219
C 0.997 1.284 -1.547
C 0.891 1.150 -0.059
C -0.099 0.075 0.425
C -1.539 0.448 0.109
C 0.250 -1.329 -0.085
N -0.099 -1.517 -1.492
S 0.171 0.098 2.235
N -1.084 -0.943 2.749
O -2.151 -0.221 3.394
H 3.091 1.079 -1.713
H 2.173 1.365 -3.292
H 0.075 1.446 -2.092
H 1.883 0.937 0.350
H 0.567 2.108 0.361
H -2.217 -0.305 0.511
H -1.783 1.417 0.542
H -1.698 0.476 -0.966
H 1.306 -1.518 0.137
H -0.338 -2.036 0.500
H -0.194 -2.503 -1.695
H 0.625 -1.156 -2.096
H -0.711 -1.511 3.500
H -2.851 -0.254 2.736

Saddle point (Å), 55 kcal/mol above the start
C 2.103 0.636 -2.281
C 0.761 0.740 -1.627
C 0.735 1.117 -0.144
C -0.181 0.095 0.539
C -1.655 0.425 0.351
C 0.209 -1.194 -0.188
N 0.356 -0.780 -1.600
S 0.263 0.046 2.293
N -0.883 -1.093 2.860
O -1.904 -0.466 3.660
H 2.906 1.102 -1.714
H 2.116 0.972 -3.316
H -0.026 1.249 -2.186
H 1.750 1.031 0.253
H 0.391 2.138 0.005
H -2.278 -0.360 0.779
H -1.899 1.371 0.833
H -1.898 0.507 -0.710
H 1.187 -1.529 0.158
H -0.510 -2.000 -0.073
H -0.444 -1.008 -2.183
H 1.405 -0.905 -2.071
H -0.402 -1.685 3.525
H -2.692 -0.584 3.124

Product (Å), -14 kcal/mol from the start
C 2.076 0.658 -2.286
C 0.712 0.577 -1.626
C 0.754 0.999 -0.140
C -0.211 0.032 0.553
C -1.655 0.488 0.423
C 0.060 -1.245 -0.254
N 0.187 -0.808 -1.646
S 0.290 -0.093 2.285
N -0.885 -1.201 2.853
O -1.859 -0.556 3.700
H 2.482 1.669 -2.220
H 2.013 0.375 -3.335
H 0.019 1.226 -2.166
H 1.767 0.856 0.251
H 0.480 2.042 0.009
H -2.328 -0.252 0.856
H -1.808 1.441 0.927
H -1.924 0.607 -0.628
H 1.000 -1.685 0.083
H -0.724 -1.993 -0.146
H -0.723 -0.818 -2.083
H 2.767 -0.025 -1.791
H -0.410 -1.830 3.489
H -2.667 -0.641 3.185

Bond lengths, start to saddle to product (Å; atoms in order): N7-H22 1.01, 1.16, 2.70; C1-H22 2.84, 1.70, 1.09; C2-N7 3.01, 1.57, 1.48